Easiest reactions found, calculated (electronic energies, gas phase; reactants and products apart; closed-shell steps only; machine-learned potential)

CC(=N)SP.CC1ON=C1Cl
- CC(=N)S[PH2]1N=C(Cl)C(C)O1: ΔE -67 ± 1 kcal/mol; barrier 34 ± 2 kcal/mol
- CC(=N)S[PH2](Cl)C1=NOC1C: ΔE -4 ± 1 kcal/mol; barrier 41 ± 1 kcal/mol
- C/C(=N\[C@@]1(Cl)NO[C@H]1C)SP: ΔE -13 ± 1 kcal/mol; barrier 45 ± 1 kcal/mol


C/C=C/C(S)=C(/C)CC
- C=C(C)/C(S)=C\C(C)C: ΔE 2 ± 1 kcal/mol; barrier 73 ± 1 kcal/mol
- C=C/C=C(\S)C(C)CC: ΔE 1 ± 1 kcal/mol; barrier 88 ± 1 kcal/mol


C=CC(OC)ON
- C/C=C\OC.N=O: ΔE 27 ± 2 kcal/mol; barrier 44 ± 1 kcal/mol
- C/C=C/ON.C=O: ΔE 13 ± 1 kcal/mol; barrier 48 ± 1 kcal/mol
- C=CC=O.CON: ΔE 9 ± 1 kcal/mol; barrier 76 ± 1 kcal/mol


C/N=C(/Br)C#CN(C)C
- C=NC(Br)=C=CN(C)C: ΔE 0 ± 1 kcal/mol; barrier 39 ± 1 kcal/mol


C#CN=C=C=O.CC1(C=O)CN1
- C[C@@]1([C@@H]2C=C=NC(=C=O)O2)CN1: ΔE -25 ± 1 kcal/mol; barrier 16 ± 1 kcal/mol
- C[C@@]1([C@H]2C=C=NC(=C=O)O2)CN1: ΔE -25 ± 1 kcal/mol; barrier 20 ± 1 kcal/mol


C=C/C=C(/CN)CCCC
- C/C=C\C(=C\CCC)CN: ΔE 3 ± 1 kcal/mol; barrier 41 ± 1 kcal/mol
- C=C(/C=C\CCCC)CN: ΔE 3 ± 1 kcal/mol; barrier 76 ± 1 kcal/mol
- C=C/C=C\CCCC.C=N: ΔE 24 ± 1 kcal/mol; barrier 106 ± 1 kcal/mol


CC#CN(C)N.CC(N)NCP
- C[C@@H](NCP)N[C@H](C)[C]N(C)N: ΔE -3 ± 1 kcal/mol; barrier 55 ± 2 kcal/mol


C=C1CCC(=O)OC1OC
- CO/C=C1\CCC(=O)OC1: ΔE 4 ± 1 kcal/mol; barrier 46 ± 1 kcal/mol
- C=O.CC1=COC(=O)CC1: ΔE 12 ± 1 kcal/mol; barrier 49 ± 1 kcal/mol
- C=C(CCC=O)C(=O)OC: ΔE 0 ± 1 kcal/mol; barrier 63 ± 1 kcal/mol
- C=C1CC=C(O)OC1OC: ΔE 19 ± 1 kcal/mol; barrier 70 ± 1 kcal/mol
- C=C(CC=C=O)C(O)OC: ΔE 29 ± 1 kcal/mol; barrier 74 ± 1 kcal/mol
- C=C(C=O)CCC(=O)OC: ΔE -3 ± 1 kcal/mol; barrier 77 ± 1 kcal/mol
- CO[C@@H]1OC(=O)[C@@H]2C[C@]12C: ΔE 1 ± 1 kcal/mol; barrier 79 ± 2 kcal/mol